Calculated reactions, lowest barriers found (electronic energies, gas phase; reactants and products apart; closed-shell steps only)

From C=CC=C=O
1. O=C1C=CC1; activation energy 1.36 ± 0.01 eV, ΔE 0.15 ± 0.01 eV  (ring closure (ring of 4))
2. C=C=CC=O; activation energy 3.03 ± 0.01 eV, ΔE 0.49 ± 0.01 eV  ([1,3] hydrogen shift)
3. CC=C=C=O; activation energy 3.39 ± 0.01 eV, ΔE 0.62 ± 0.01 eV  ([1,3] hydrogen shift)
4. C=CC#CO; activation energy 3.94 ± 0.01 eV, ΔE 1.36 ± 0.01 eV
5. [c-]1ccc[oH+]1; activation energy 4.01 ± 0.09 eV, ΔE 3.01 ± 0.01 eV
6. C=C1C=C1O; activation energy 4.69 ± 0.01 eV, ΔE 1.90 ± 0.01 eV

* * *

From CC(C)C=C=O.c1ccncc1
1. CC(C)/C=C1\O[C@@H]2C=C[C@H]1C=N2; activation energy 1.53 ± 0.04 eV, ΔE 0.46 ± 0.04 eV  ([4+2] cycloaddition)
2. CC(C)/C=C1\O[C@@H]2C=C[C@H]1N=C2; activation energy 1.65 ± 0.04 eV, ΔE 0.58 ± 0.04 eV  ([4+2] cycloaddition)
3. CC(C)[C@@H]1C(=O)[C@@H]2C=C[C@H]1C=N2; activation energy 1.76 ± 0.04 eV, ΔE -0.37 ± 0.04 eV  ([4+2] cycloaddition)
4. CC(C)=CC(=O)C1C=CN=CC1; activation energy 2.22 ± 0.04 eV, ΔE 0.03 ± 0.04 eV  (addition)
5. CC(C)=CC(=O)C1C=NC=CC1; activation energy 2.34 ± 0.04 eV, ΔE 0.08 ± 0.04 eV  (addition)
6. CC(C)C#COC1C=CC=NC1; activation energy 2.87 ± 0.04 eV, ΔE 2.04 ± 0.04 eV  (addition)
7. C[C@@H](C=C=O)C[C@@H]1C=CCN=C1; activation energy 3.38 ± 0.04 eV, ΔE 0.54 ± 0.04 eV  (addition)

* * *

From C1=CCC=C1.COCC=C=O
1. COC[C@@H]1C(=O)[C@@H]2CC=C[C@H]12; activation energy 0.59 ± 0.02 eV, ΔE -1.10 ± 0.02 eV  ([2+2] cycloaddition)
2. COC[C@@H]1C(=O)[C@H]2CC=C[C@H]21; activation energy 0.84 ± 0.03 eV, ΔE -1.11 ± 0.02 eV  ([2+2] cycloaddition)
3. COCCC(=O)C1C=CC=C1; activation energy 1.30 ± 0.02 eV, ΔE -1.21 ± 0.02 eV  (addition)
4. COC/C=C(/O)C1C=CC=C1; activation energy 1.57 ± 0.02 eV, ΔE -0.70 ± 0.02 eV  (addition)
5. CO/C=C\C(=O)C1C=CCC1; activation energy 1.63 ± 0.02 eV, ΔE -1.25 ± 0.02 eV  (addition)
6. COCC(=C=O)C1C=CCC1; activation energy 1.93 ± 0.02 eV, ΔE -0.87 ± 0.02 eV  (addition)
7. COC/C=C\OC1C=CC=C1; activation energy 2.07 ± 0.02 eV, ΔE -0.07 ± 0.02 eV  (addition)

* * *

From BC.CN(C)/C=C/c1ccco1
1. CBC1C=CO/C1=C/CN(C)C; activation energy 0.42 ± 0.04 eV, ΔE -0.44 ± 0.04 eV  (addition)

* * *

From CC1=NNCC1F
1. Cc1cc[nH]n1.F; activation energy 1.97 ± 0.02 eV, ΔE -0.68 ± 0.02 eV  (loss of hydrogen fluoride)
2. C[C@@H]1N=[NH+][CH-][C@H]1F; activation energy 2.58 ± 0.02 eV, ΔE 0.94 ± 0.02 eV  (hydrogen shift)
3. CC1=C(F)C[NH2+][N-]1; activation energy 2.72 ± 0.02 eV, ΔE 2.04 ± 0.02 eV  (hydrogen shift)
4. CC1=[NH+][N-]CC1F; activation energy 2.86 ± 0.02 eV, ΔE 0.95 ± 0.02 eV  ([1,2] hydrogen shift)
5. CC1=CCN=N1.F; activation energy 2.87 ± 0.02 eV, ΔE 0.44 ± 0.02 eV  (loss of hydrogen fluoride)
6. C=C1NNCC1F; activation energy 3.32 ± 0.02 eV, ΔE 0.60 ± 0.02 eV  ([1,3] hydrogen shift)
7. C/C(F)=C(/C)N=N; activation energy 3.79 ± 0.02 eV, ΔE 0.59 ± 0.02 eV
8. C=C(F)C(C)N=N; activation energy 3.79 ± 0.02 eV, ΔE 0.93 ± 0.02 eV

* * *

From C[C@@H]1C[C@@]2(Br)[C@@H](S)N2S1
1. CC1C[C-](Br)/[N+](=C\S)S1; activation energy 1.98 ± 0.03 eV, ΔE 0.90 ± 0.03 eV  (ring opening)
2. C[C@@H]1C[C@H](Br)N(C=S)S1; activation energy 2.59 ± 0.03 eV, ΔE -1.07 ± 0.03 eV